[3,3] sigmatropic shift, calculated (gas phase, electronic energies; closed-shell steps only)

(reaction energy, barrier; kcal/mol)
- C=COC(C=S)C(=C)O → C=C(O)/C=C\SCC=O: -19.7 ± 0.6, 23.0 ± 0.7
- C=CC1([SiH3])O/C(=C/Cl)C1(C)C → CC(C)=C1OC([SiH3])=CCC1Cl: -26.8 ± 0.8, 45.6 ± 2.1
- S=CC#COC1C=CC1 → O=C=C(C=S)C1C=CC1: -43.6 ± 0.6, 15.0 ± 0.6
- C=CC(C)SC#CC(=C)CC → C=C(CC)C(=C=S)C/C=C/C: -14.5 ± 0.8, 22.7 ± 0.8
- C=C(C)C1(S)OC1=C=N → CC1=C(S)C(=O)C(=N)C1: -79.1 ± 0.6, 16.6 ± 2.1
- CC#COC(O)C=N → CC(=C=O)N/C=C\O: -19.4 ± 0.6, 23.0 ± 0.6
- CCOC(=O)OC(C)(C)C=N → CCOC(=O)ONC=C(C)C: +39.0 ± 0.8, 63.0 ± 0.8
- C=C[C@@H](C)[C@@](C)(O)C(C)=S → C/C=C/CS/C(C)=C(\C)O: +1.1 ± 0.7, 32.6 ± 0.7
- COC(C)=C=C1C=CNO1 → CO/C(C)=C1\C(=O)C1C=N: -24.1 ± 0.7, 27.1 ± 2.1
- C[C@@]12O[C@@H](C=C(F)S1)/C2=C/S → CC1=C2[C@@H](O1)[C@@H](C(F)=S)[C@H]2S: +37.5 ± 0.8, 48.7 ± 0.8
- CCC(C#C[SiH2]C)CC#N → C=C=NC(=C=CCC)[SiH2]C: +39.0 ± 0.7, 58.7 ± 0.7
- C#CNC(C=O)CNCC → CCNC/C=C/OC=C=N: +8.0 ± 0.7, 53.4 ± 0.7